Calculated barriers (gas phase, electronic energies; relative to separate molecules; closed-shell steps only)

**CCN1N=C(C)C1Br**
  CC/N=N/C(C)=C/Br   barrier 28.2 ± 0.6 kcal/mol  (ring opening)
  CC#N.CC/N=C\Br   barrier 37.6 ± 2.1 kcal/mol  (retro-[2+2] cycloaddition)
  CC/N=N/C(C)=C\Br   barrier 38.6 ± 0.6 kcal/mol  (ring opening)
  CC[N+]1=NC(C)=C1.[Br-]   barrier 51.8 ± 0.6 kcal/mol  (dissociation)
  C=C.C[C@H]1N=N[C@H]1Br   barrier 62.0 ± 0.6 kcal/mol  (loss of ethylene)
  CC1=CN(C(C)Br)N1   barrier 77.2 ± 0.6 kcal/mol
  C=C.CC1=NNC1Br   barrier 80.6 ± 0.6 kcal/mol  (loss of ethylene)

* * *

**C=NCC(N)SN**
  C=NC.N=CSN   barrier 50.9 ± 0.5 kcal/mol
  NC1CNCNS1   barrier 53.9 ± 0.5 kcal/mol
  C=NCC=[NH2+].N[S-]   barrier 58.8 ± 2.1 kcal/mol  (dissociation)

* * *

**N=C1OCC1(O)C=O**
  [NH2+]=C1OCC1([O-])C=O   barrier 40.9 ± 0.6 kcal/mol  ([1,4] hydrogen shift)
  C=C(O)C=O.N=C=O   barrier 50.2 ± 0.6 kcal/mol  (retro-[2+2] cycloaddition)
  C=O.N=C=C(O)C=O   barrier 67.6 ± 0.6 kcal/mol  (retro-[2+2] cycloaddition)
  N=C1OCC1=O.[C-]#[O+].[H][H]   barrier 68.2 ± 0.6 kcal/mol
  N#CC(O)(C=O)CO   barrier 72.4 ± 0.6 kcal/mol

* * *

**CCCONCC=S**
  C=N.CCCOC=S   barrier 46.5 ± 2.1 kcal/mol
  CCCO.N=CC=S   barrier 50.6 ± 0.6 kcal/mol
  CCCON/C=C/S   barrier 57.4 ± 0.6 kcal/mol  ([1,3] hydrogen shift)
  CCC[O-].[NH2+]=CC=S   barrier 64.1 ± 0.6 kcal/mol
  C=CC.ONCC=S   barrier 67.1 ± 0.6 kcal/mol  (loss of propene)
  C=CSCCC.N=O   barrier 82.3 ± 0.6 kcal/mol

* * *

**CC[C@](F)(ON)[C@@H](N)OC**
  C/C=C(\ON)C(N)OC.F   barrier 46.5 ± 0.7 kcal/mol  (loss of hydrogen fluoride)
  CCC(F)(C=N)ON.CO   barrier 65.2 ± 0.7 kcal/mol  (loss of methanol)
  CC[C@@](F)(OC)[C@H](N)ON   barrier 85.0 ± 0.8 kcal/mol

* * *

**CNCOC(F)(NC)OC**
  C/N=C(\OC)OCNC.F   barrier 32.5 ± 0.7 kcal/mol  (loss of hydrogen fluoride)
  C/N=C(/F)OC.CNCO   barrier 59.6 ± 0.7 kcal/mol
  C/N=C(\F)OC.CNCO   barrier 61.8 ± 0.7 kcal/mol
  C/N=C(\F)OCNC.CO   barrier 65.6 ± 0.7 kcal/mol  (loss of methanol)
  CF.CNCOC(=O)NC   barrier 76.8 ± 0.7 kcal/mol  (loss of fluoromethane)

* * *

**CC1(O)C=CC12CC2**
  C/C(O)=C\C=C1CC1   barrier 36.4 ± 0.3 kcal/mol  (ring opening)
  C=CC1(C(C)=O)CC1   barrier 71.2 ± 0.3 kcal/mol
  C=C1C=CC12CC2.O   barrier 73.0 ± 0.3 kcal/mol  (loss of water)
  C[C@]12O[C@H]1CC21CC1   barrier 78.2 ± 0.3 kcal/mol
  CCC1=C=CC1(C)O   barrier 91.0 ± 2.0 kcal/mol

* * *

**CCC1(CO)CN1**
  CC/C(CO)=N/C   barrier 64.9 ± 0.5 kcal/mol

* * *

**CCC1=C(SC)N(C)CC1C**
  CCC(=C(C)C)/C(=N/C)SC   barrier 82.2 ± 0.8 kcal/mol

* * *

**ClOC1CO1.O=C1NOC1S**
  O=C1NO[C@H](S)C[C@H](OCl)O1   barrier 79.2 ± 2.1 kcal/mol

* * *

**C[Si]1(C)NNS1**
  C[Si](C)([S-])[NH+]=N   barrier 19.7 ± 0.4 kcal/mol  (ring opening)

* * *

**C#COC(O)/C(O)=C(\C)N=N**
  C#COC(O)C(=O)/C(C)=N\N   barrier 1.5 ± 0.8 kcal/mol  ([1,5] hydrogen shift)
  C/C(N=N)=C(/O)C=O.C=C=O   barrier 20.6 ± 0.8 kcal/mol  (loss of ketene)
  C#CO[C@H]1O[C@]1(O)[C@H](C)N=N   barrier 62.9 ± 0.8 kcal/mol
  C#COC(O)/C(O)=C/C.N#N   barrier 67.9 ± 0.8 kcal/mol  (loss of nitrogen)